Isomers by computed energy, kJ/mol (gas phase, no zero-point energy; best shapes found)

C=C/C=N/N(S)CC  0
C=C/C=[NH+]/N([S-])CC  66 ± 2
C/C=C\N1C(C)N1S  74 ± 2

---

C=COCc1ccc(C#N)cc1  0
C=C1C=CC(C#N)=CC1CC=O  51 ± 4
N#CC1=C[C@@H]2C[C@H]3OCC2=C[C@@H]13  257 ± 4

---

C=CC1C[NH2+]CS1  0
C=CCCSC=[NH2+]  3 ± 2
C=CC(=C)SC[NH3+]  35 ± 2
C=CC1C[S+]1CN  70 ± 2
C=CC/C=[S+]\CN  100 ± 2

---

C[C@@]12SC=N[C@]1(Cl)S2  0
CC(=S)/C(Cl)=N\C=S  77 ± 2
CC(=S)C1(Cl)N=CS1  96 ± 2

---

C=COC(=O)/C=C(\F)Cl  0
FC(Cl)=C=C1OCCO1  135 ± 3
FC#CC1(Cl)OCCO1  199 ± 3
FC1(Cl)C#COCCO1  257 ± 3

---

N#Cc1ccc(/C=C/OCON=O)cc1  0
N#Cc1ccc(/C=C/OC[N+](=O)[O-])cc1  14 ± 4
N#Cc1ccc(/C=C/O/C=[N+](\[O-])O)cc1  79 ± 4